Computed reactions, easiest found (gas phase, no zero-point energy; products apart, ions in contact; closed-shell steps only; from a machine-learned potential)

**C=COC(=O)CCC(C)C**
- C#C.CC(C)CCC(=O)O: barrier 61 ± 1 kcal/mol, ΔE 29 ± 1 kcal/mol
- CC(C)CC=C=O.CC=O: barrier 65 ± 1 kcal/mol, ΔE 28 ± 1 kcal/mol
- C=CO/C(O)=C/CC(C)C: barrier 81 ± 1 kcal/mol, ΔE 25 ± 1 kcal/mol
- CC(C)CC1CCOC1=O: barrier 119 ± 1 kcal/mol, ΔE -17 ± 1 kcal/mol
**NC1CC=C(Cl)C1=O**
- NC1C=CC(Cl)=C1O: barrier 56 ± 1 kcal/mol, ΔE 13 ± 1 kcal/mol
- N[C@H]1C(=O)[C@]2(Cl)C[C@H]12: barrier 75 ± 2 kcal/mol, ΔE 32 ± 1 kcal/mol
- O=C1[C@H]2CC[C@]1(Cl)N2: barrier 78 ± 2 kcal/mol, ΔE 22 ± 1 kcal/mol
- C/C=C(/Cl)C(=O)C=N: barrier 105 ± 1 kcal/mol, ΔE 19 ± 1 kcal/mol
**COCCC(C)(N)Br**
- COCCC(C)=[NH2+].[Br-]: barrier 18 ± 1 kcal/mol, ΔE 5 ± 1 kcal/mol
- COCCC(N)CBr: barrier 51 ± 1 kcal/mol, ΔE 7 ± 1 kcal/mol
- COCC(C)(N)CBr: barrier 58 ± 1 kcal/mol, ΔE 3 ± 1 kcal/mol
- C=CC(C)(N)Br.CO: barrier 70 ± 1 kcal/mol, ΔE 18 ± 1 kcal/mol
- Br.COC/C=C(\C)N: barrier 73 ± 1 kcal/mol, ΔE 23 ± 1 kcal/mol
**SCC1=C=COCC1**
- C1=CC2(CCO1)CS2: barrier 11 ± 1 kcal/mol, ΔE -45 ± 1 kcal/mol
- C=C.O=CC#CCS: barrier 40 ± 1 kcal/mol, ΔE 8 ± 1 kcal/mol
- C#CC(=C)CS.C=O: barrier 41 ± 1 kcal/mol, ΔE 8 ± 1 kcal/mol
- C#CC(CS)CC=O: barrier 52 ± 1 kcal/mol, ΔE -19 ± 1 kcal/mol
**C/N=C(/N=N)N(C)C#N**
- CN[C]N(C)C#N.N#N: barrier 18 ± 1 kcal/mol, ΔE -37 ± 1 kcal/mol
- C#N.C=N/C(N=N)=N/C: barrier 52 ± 1 kcal/mol, ΔE 19 ± 1 kcal/mol
- C.C=N/C(N=N)=N\C#N: barrier 80 ± 1 kcal/mol, ΔE 13 ± 1 kcal/mol
**CO[C@H](/N=C\Cl)[C@H](C)F**
- Cl.[C-]#[N+][C@@H](OC)[C@H](C)F: barrier 38 ± 1 kcal/mol, ΔE 20 ± 1 kcal/mol
- C=O.CC(F)/C=N/CCl: barrier 49 ± 1 kcal/mol, ΔE 18 ± 1 kcal/mol
- C[C@H](F)[C@H]1N=CCO1.Cl: barrier 63 ± 1 kcal/mol, ΔE -3 ± 1 kcal/mol
- C=CC(/N=C\Cl)OC.F: barrier 64 ± 1 kcal/mol, ΔE 17 ± 1 kcal/mol
- C=CF.CO/C=N/CCl: barrier 64 ± 1 kcal/mol, ΔE 22 ± 1 kcal/mol
- CO[C@@H]1N=CC[C@@H]1F.Cl: barrier 68 ± 1 kcal/mol, ΔE 5 ± 1 kcal/mol
- C/C=C(/N=C\Cl)OC.F: barrier 68 ± 1 kcal/mol, ΔE 14 ± 1 kcal/mol
- CO/C=C(\C)F.N=CCl: barrier 74 ± 1 kcal/mol, ΔE 24 ± 1 kcal/mol
**C[C@H](Br)[C@@H]1SC1=C=O**
- CC(Br)/C=C1/SC1=O: barrier 25 ± 2 kcal/mol, ΔE -7 ± 1 kcal/mol
**O=C(F)OOC1NN1**
- N=NC=O.O=C(O)F: barrier 17 ± 2 kcal/mol, ΔE -67 ± 1 kcal/mol
- N=[NH+]C=O.O=C([O-])F: barrier 23 ± 2 kcal/mol, ΔE -52 ± 2 kcal/mol
- O=C(O)F.O=C1NN1: barrier 45 ± 2 kcal/mol, ΔE -60 ± 1 kcal/mol